Calculated reactions, lowest barriers found (gas phase, no zero-point energy; machine-learned potential, ±3 kJ/mol)

reactant: CC(=O)COP(=O)([O-])O
product: C/C([O-])=C/OP(=O)(O)O
reaction energy: 129 kJ/mol
barrier: 134 kJ/mol

reactant: CC(=O)COP(=O)([O-])O
product: C/C(O)=C/OP(=O)([O-])O
reaction energy: 19 kJ/mol
barrier: 135 kJ/mol

reactant: CC(=O)COP(=O)([O-])O
product: CC1(O)COP(=O)([O-])O1
reaction energy: -3 kJ/mol
barrier: 176 kJ/mol

reactant: CC(=O)COP(=O)([O-])O
product: C/C(O)=C\OP(=O)([O-])O
reaction energy: 63 kJ/mol
barrier: 298 kJ/mol